Isomers by computed energy, kcal/mol (gas phase, electronic energies; best shapes found; machine-learned potential, ±0.6 kcal/mol)

CC#CC(C)(C=C=N)CC < C/C=C1/C(=C=N)C1(C)CC < CC#CC(C)(C#CN)CC < C[C@H]1CC[C@@]2(C)C([C]N)=C12
0.0, 9.1, 12.2, 30.9

O=C=C(C(O)=S)C1NS1 < O=C=CC(=O)SC1NS1 < O=C=C=C(O)SC1NS1
0.0, 2.8, 25.9

F[C@]12O[C@H]1N=S=C2Br < FC1=C(Br)SN2OC12 < O=N/C=C(/F)C(=S)Br
0.0, 18.8, 20.3

CC(=O)CC(Br)C#N < C=C(C#N)C(C)(O)Br < C[C@]1(O)C[C@@]1(Br)C#N < CC(=O)CC(Br)=C=N < C=C(O)CC(Br)=C=N
0.0, 7.8, 21.5, 26.4, 36.9

C/C=C\C(SN)/C(C)=C\N < C/C=C\C(SN)/C(C)=C/N < CC[C@H]1[C@@H](SN)[C@@]1(C)C=N < CCC[C@@H](SN)[C@@]1(C)C=N1
0.0, 0.3, 4.3, 22.0

CCC(C1=CCC1)C(C)(C)O < CCC1C(C)(C)OC12CCC2 < CC[C@H]1[C@H]2CC[C@@H]2OC1(C)C
0.0, 0.8, 12.3

CCC1(C)CCC(=S)C1 < CCC1(C)CC=C(S)C1 < CCC(C)(C)CC=C=S < C=CC(S)CC(=C)CC
0.0, 2.6, 21.6, 25.3

CC/N=C/C#C/C(CO)=N\S < CC/N=C/C#C/C(CO)=[NH+]\[S-] < OC/C(C=C=CN1CC1)=N/S
0.0, 5.9, 18.2

C=CC(=C)C(=S)N=C=NC < CN=C=NC(=S)C1=C(C)C1 < C=C1C/C1=C(/S)N=C=NC < CC1=C(/C(S)=N/C2=NC2)C1
0.0, 24.9, 32.3, 49.8

CC1CSN(C=O)C1 < CC1(CS)CN=CO1 < C[C@]12CN[C@H](O1)SC2 < CC12CSN(CO1)C2 < CC1=CSN(CO)C1 < CC1=CN(CO)SC1 < C=C1CSN(CO)C1
0.0, 1.9, 3.5, 14.5, 20.5, 21.4, 25.4